Isomers by computed energy, kcal/mol (gas phase, electronic energies; best shapes found; from a machine-learned potential, ±0.5 kcal/mol)

| isomer | energy |
|---|---|
| C1CSCO1 | 0 |
| C=CSCO | 9 |
| C=COCS | 15 |